Calculated reactions (gas phase, electronic energies; relative to separate molecules; closed-shell steps only)

reaction, barrier (kcal/mol)
C[C@H]1C=CO[C@H](C)C1>>C/C=C/C=O.C=CC,52.9 ± 0.3
C[C@H]1C=CO[C@H](C)C1>>C=CCC(C)CC=O,58.4 ± 0.3
C[C@H]1C=CO[C@H](C)C1>>C/C=C/C(C)CC=O,73.4 ± 0.3
C[C@H]1C=CO[C@H](C)C1>>C/C=C\C(C)CC=O,73.6 ± 0.3
C[C@H]1C=CO[C@H](C)C1>>C[C@@H]1C[C@@]2(C)OC[C@@H]12,86.6 ± 2.0
CC1=C(O)ON1C.OC1CC=NO1>>CC1=C(O)ON1C.O=CC/C=N\O,23.9 ± 0.9
CC(C)(Cl)C1=NCCSC1F>>C=N/C(=C\F)C(C)(C)Cl.C=S,59.8 ± 0.8
CC(C)(Cl)C1=NCCSC1F>>CC(C)(Cl)C1=CSCC=N1.F,60.5 ± 0.8
CC(C)(Cl)C1=NCCSC1F>>C[C@H](CCl)C1=NCCS[C@@H]1F,72.6 ± 0.8
CC(C)(Cl)C1=NCCSC1F>>CC/N=C(\C(F)=S)C(C)(C)Cl,83.7 ± 2.1
CC(C)(Cl)C1=NCCSC1F>>CC1(C)N2CCS[C@]21[C@H](F)Cl,88.5 ± 0.8
CC(C)(Cl)C1=NCCSC1F>>C=N/C(=C(/F)SC)C(C)(C)Cl,106.0 ± 0.8
CC1(F)NO1.CN1SC1N>>CN1S[C@H]1NN[C@@](C)(O)F,41.6 ± 2.1
CC1=C(F)C(C)CCS1>>C/C=C(/F)C(C)=S.C=C,58.5 ± 0.7
CC1=C(F)C(C)CCS1>>C=CC(C)/C(F)=C(/C)S,75.0 ± 2.1
CC1=C(F)C(C)CCS1>>C=C[C@H](C)[C@H](F)C(C)=S,80.8 ± 0.7
CC1=C(F)C(C)CCS1>>CC1=C=C(C)SCC1.F,82.0 ± 0.7
CC1=C(F)C(C)CCS1>>C/C=C(/F)C(C)CC=S,85.0 ± 2.1
CC1=C(F)C(C)CCS1>>C/C=C(\F)C(C)CC=S,89.2 ± 2.1
CCPC(O)C=C(C)C>>CC[PH](O)=CC=C(C)C,53.9 ± 0.7
CCPC(O)C=C(C)C>>CC(C)=CC=O.CCP,81.5 ± 0.6
CCPC(O)C=C(C)C>>C[C@H]1P[C@H](O)CC1(C)C,91.7 ± 0.6
CC=C=C=C(O)Br>>Br.CC=C=C=C=O,37.7 ± 0.7
CC=C=C=C(O)Br>>CC=C=CC(=O)Br,43.1 ± 0.5
CC=C=C=C(O)Br>>C/C=C(/O)C#CBr,67.7 ± 0.5
C[C@@H]1[C@@H](C)CC=C(Br)[C@H]1CN>>C=N.C[C@H]1C=C(Br)CC[C@@H]1C,52.3 ± 0.8
C[C@@H]1[C@@H](C)CC=C(Br)[C@H]1CN>>C=N.C[C@H]1CC=C(Br)C[C@@H]1C,101.1 ± 0.8